Computed reactions, easiest found (electronic energies, gas phase; products apart; closed-shell steps only; ±0.6 kcal/mol)

C=CN(C)C(C)(Cl)OCC
  C=CN(C)C(C)=O.CCCl   Ea = 51.3 kcal/mol   ΔE -10.2 kcal/mol
  C=C.C=CN(C)C(C)(O)Cl   Ea = 52.6 kcal/mol   ΔE +19.1 kcal/mol
  C=C.C=CNC.CC(=O)Cl   Ea = 57.2 kcal/mol   ΔE +23.8 kcal/mol
  C=CN(C)C(=C)Cl.CCO   Ea = 68.0 kcal/mol   ΔE +23.1 kcal/mol
  C/C=N\C.C=C(Cl)OCC   Ea = 71.8 kcal/mol   ΔE +24.8 kcal/mol

* * *

CC1=CC(=O)C(N)CO1
  C=CN.CC(=O)C=C=O   Ea = 57.2 kcal/mol   ΔE +29.1 kcal/mol
  CC(=[NH2+])C(=O)/C=C(/C)[O-]   Ea = 76.7 kcal/mol   ΔE +19.0 kcal/mol
  C[C@]12CC(=O)[C@@]1(N)CO2   Ea = 80.2 kcal/mol   ΔE +32.6 kcal/mol
  C/C(=C/[C]O)OCC=N   Ea = 82.8 kcal/mol   ΔE +75.7 kcal/mol
  C=C1C=C([O-])C(N)C[OH+]1   Ea = 87.3 kcal/mol   ΔE +72.2 kcal/mol

* * *

C=C(C)C(Cl)=C=C=S
  CC1=C(Cl)C(=C=S)C1   Ea = 36.4 kcal/mol   ΔE +1.0 kcal/mol
  C#CC.S=CC#CCl   Ea = 86.3 kcal/mol   ΔE +54.0 kcal/mol

* * *

CCC1COC(CO)=C(O)C1
  C=C1OCC(CC)CC1=O.O   Ea = 35.9 kcal/mol   ΔE +2.4 kcal/mol
  CC[C@H]1CO[C@@H](CO)C(=O)C1   Ea = 69.6 kcal/mol   ΔE -7.1 kcal/mol